[1,2] hydrogen shift: 6 computed examples (electronic energies, gas phase; closed-shell steps only)

barrier, reaction energy in kJ/mol
NC1=CSCC(O)=C1Cl → NC1=C(Cl)C(O)C=[S+][CH-]1: 333 ± 3, 105 ± 3
CC/C(=N\N)P(C)CC → CC/C(=[NH+]\[NH-])P(C)CC: 285 ± 3, 71 ± 3
CC(C)N(C)C12CN1N=CO2 → CC(C)N(C)C12CN1N[C]O2: 293 ± 3, 110 ± 3
S=c1cc[nH]s1 → [S-]c1ccn[sH+]1: 239 ± 2, 142 ± 2
[O-][N+]#CCF → O=N/C=C\F: 280 ± 2, 23 ± 2
CN(CF)NB1CN1 → [CH2-][NH+](CF)NB1CN1: 368 ± 2, 272 ± 2